Calculated reaction path (electronic energies, gas phase; machine-learned potential, ±0.6 kcal/mol)

CCCC[Si@H]1C[C@@H]1N → CCCC[SiH-]CC=[NH2+] (ring opening)

23
reactant, positions in Å
C 2.858 -1.126 -1.804
C 2.219 0.256 -1.808
C 1.416 0.560 -0.546
C 0.200 -0.353 -0.353
Si -0.838 0.108 1.125
C -2.187 1.364 0.963
C -2.691 -0.081 1.190
N -3.470 -0.282 2.400
H 3.499 -1.254 -0.932
H 2.109 -1.917 -1.785
H 3.470 -1.276 -2.693
H 1.565 0.356 -2.679
H 2.999 1.011 -1.917
H 1.080 1.599 -0.580
H 2.074 0.478 0.323
H -0.445 -0.306 -1.235
H 0.513 -1.395 -0.253
H -0.135 0.086 2.421
H -2.422 1.800 0.001
H -2.382 2.044 1.785
H -3.186 -0.493 0.317
H -3.171 0.368 3.115
H -3.317 -1.210 2.774

23
transition state, 16.2 kcal/mol above the reactant
C 2.550 -1.381 -1.790
C 2.126 0.078 -1.907
C 1.575 0.659 -0.608
C 0.258 0.025 -0.153
Si -0.467 0.798 1.418
C -2.242 1.487 1.114
C -2.530 0.082 1.110
N -3.296 -0.498 2.142
H 3.292 -1.502 -0.999
H 1.706 -2.027 -1.555
H 2.990 -1.739 -2.719
H 1.371 0.179 -2.692
H 2.984 0.674 -2.225
H 1.426 1.734 -0.730
H 2.326 0.546 0.180
H -0.485 0.134 -0.951
H 0.383 -1.048 0.004
H -0.468 -0.130 2.567
H -2.255 2.006 0.164
H -2.638 2.080 1.929
H -2.546 -0.451 0.171
H -3.297 0.063 2.982
H -3.003 -1.434 2.375

23
product, 15.2 kcal/mol relative to the reactant
C 2.498 -1.335 -1.839
C 2.090 0.129 -1.941
C 1.587 0.713 -0.625
C 0.283 0.094 -0.115
Si -0.309 0.887 1.537
C -2.217 1.386 1.115
C -2.557 0.025 1.177
N -3.280 -0.517 2.209
H 3.254 -1.471 -1.065
H 1.649 -1.970 -1.588
H 2.913 -1.696 -2.779
H 1.311 0.239 -2.702
H 2.945 0.714 -2.286
H 1.447 1.791 -0.738
H 2.365 0.594 0.137
H -0.491 0.225 -0.881
H 0.406 -0.983 0.018
H -0.542 -0.314 2.405
H -2.138 1.830 0.131
H -2.646 2.042 1.862
H -2.369 -0.628 0.338
H -3.360 0.060 3.030
H -3.081 -1.478 2.431

Bond lengths, start to saddle to product (Å; atoms in order): Si5–C7 1.86, 2.21, 2.43


CN(C)SC#CC#N → C=NC.N#CC=C=S

14
reactant, positions in Å
C 1.728 0.060 0.076
N 0.755 0.974 0.667
C -0.035 0.341 1.718
S -0.161 1.826 -0.461
C -1.056 0.621 -1.241
C -1.680 -0.268 -1.786
C -2.391 -1.269 -2.397
N -2.990 -2.123 -2.910
H 2.305 0.585 -0.679
H 2.394 -0.283 0.865
H 1.244 -0.811 -0.383
H -0.707 1.073 2.156
H -0.619 -0.504 1.338
H 0.648 -0.022 2.485

14
transition state, 33.2 kcal/mol above the reactant
C 1.280 -0.012 -0.075
N 0.637 0.964 0.601
C -0.031 0.530 1.835
S -0.427 2.016 -0.389
C -1.190 0.884 -1.329
C -0.843 -0.351 -1.519
C -1.376 -1.489 -2.148
N -1.767 -2.459 -2.650
H 1.912 0.306 -0.894
H 1.576 -0.879 0.500
H 0.238 -0.592 -0.905
H -0.410 1.404 2.354
H -0.859 -0.145 1.607
H 0.697 0.020 2.461

14
product, -2.2 kcal/mol relative to the reactant
C 2.399 0.618 0.915
N 1.207 0.970 1.159
C 0.631 0.535 2.417
S -0.881 1.223 -1.039
C -1.399 -0.025 -1.779
C -1.812 -1.125 -2.394
C -2.870 -1.084 -3.341
N -3.731 -1.078 -4.117
H 2.860 0.926 -0.017
H 2.993 0.013 1.607
H -1.342 -2.072 -2.174
H 0.350 1.412 2.997
H -0.280 -0.024 2.211
H 1.312 -0.086 3.007

Bond lengths, start to saddle to product (Å; atoms in order): C1–H11 1.10, 1.45, 5.55; N2–S4 1.68, 1.80, 3.04; C6–H11 3.29, 1.27, 1.08